Easiest reactions found, calculated (gas phase, electronic energies; reactants and products apart; closed-shell steps only; machine-learned potential)

Start: C[C@H]1C(=O)[C@@H](N=N)C[C@H]1O
  C[C@H]1C(O)=CC[C@H]1O.N#N   energy change -186 ± 3 kJ/mol; activation energy 48 ± 3 kJ/mol
  C[C@@H](O)[C@@H](C)/C([O-])=C/[N+]#N   energy change -14 ± 3 kJ/mol; activation energy 287 ± 3 kJ/mol
  CC1=C(O)[C@@H](N=N)C[C@H]1O   energy change 26 ± 3 kJ/mol; activation energy 338 ± 3 kJ/mol

Start: CCO.OC1C=CCC1
  CCO[C@H]1CCC[C@@H]1O   energy change -64 ± 2 kJ/mol; activation energy 231 ± 2 kJ/mol
  CCC1[C@H](O)CC[C@H]1O   energy change -100 ± 2 kJ/mol; activation energy 349 ± 2 kJ/mol
  OCC[C@H]1CCC[C@H]1O   energy change -92 ± 2 kJ/mol; activation energy 390 ± 2 kJ/mol

Start: C=C(C)C(=C=CC)C=O
  C=C(C)/C(C#CC)=C/O   energy change 8 ± 2 kJ/mol; activation energy 178 ± 2 kJ/mol
  C=CC1=C(C=O)C1(C)C   energy change 79 ± 2 kJ/mol; activation energy 270 ± 2 kJ/mol
  C=C/C=C(/C=O)C(=C)C   energy change -51 ± 2 kJ/mol; activation energy 300 ± 2 kJ/mol
  CC#CC(C=O)=C(C)C   energy change -8 ± 2 kJ/mol; activation energy 321 ± 2 kJ/mol

Start: C#CC(S)PO.CC1=NCCO1
  CC1(C=C=C(S)PO)NCCO1   energy change -42 ± 4 kJ/mol; activation energy 122 ± 4 kJ/mol
  C=C1OCCN1/C=C/C(S)PO   energy change -96 ± 4 kJ/mol; activation energy 177 ± 4 kJ/mol
  C#CC(S)PO/C(C)=N\CCO   energy change 14 ± 4 kJ/mol; activation energy 180 ± 4 kJ/mol
  C=C([C@H](S)PO)[C@]1(C)N=CCO1   energy change -127 ± 4 kJ/mol; activation energy 188 ± 4 kJ/mol

Start: C=CN(C)C.N#CC1C=CCC1
  CC(N=C=C1C=CCC1)N(C)C   energy change 14 ± 4 kJ/mol; activation energy 121 ± 4 kJ/mol
  CN(C)CCN=C=C1C=CCC1   energy change 34 ± 4 kJ/mol; activation energy 212 ± 4 kJ/mol

Start: CCN1CC=C1ONC
  C=N.CCN1CCC1=O   energy change -221 ± 3 kJ/mol; activation energy 93 ± 3 kJ/mol
  CCN1CC(NC)C1=O   energy change -289 ± 3 kJ/mol; activation energy 102 ± 9 kJ/mol
  C=C/C(=N/CC)ONC   energy change -85 ± 3 kJ/mol; activation energy 119 ± 3 kJ/mol
  C=C.CNOC1=NCC1   energy change 32 ± 3 kJ/mol; activation energy 209 ± 3 kJ/mol
  CCN1CC=C1[NH+](C)[O-]   energy change 81 ± 3 kJ/mol; activation energy 331 ± 9 kJ/mol

Start: N#CC1C=CCC1.c1c[nH]cn1
  N#C[C@H]1CC[C@H]2[C@@H]1[C@@H]1N=C[C@H]2N1   energy change -36 ± 4 kJ/mol; activation energy 123 ± 4 kJ/mol
  N#CC1=C[C@H]([C@@H]2CN=CN2)CC1   energy change -25 ± 4 kJ/mol; activation energy 187 ± 4 kJ/mol
  N#C[C@H]1CC[C@H]([C@H]2C=NC=N2)C1   energy change -38 ± 4 kJ/mol; activation energy 194 ± 4 kJ/mol

Start: C[C@](CO)(CCF)[C@@H]1O[C@H]1S
  C[C@](CO)(CCF)[C@H](O)C=S   energy change -38 ± 3 kJ/mol; activation energy 166 ± 3 kJ/mol
  C[C@](CO)(CCF)[C@@H](S)C=O   energy change -70 ± 3 kJ/mol; activation energy 186 ± 3 kJ/mol
  C[C@](CO)(CCF)[C@H](O)[C]S   energy change 134 ± 3 kJ/mol; activation energy 239 ± 3 kJ/mol
  CC(CO)(CCF)COC=S   energy change -61 ± 3 kJ/mol; activation energy 285 ± 3 kJ/mol
  C=O.C[C@H](CCF)[C@@H]1O[C@H]1S   energy change 87 ± 3 kJ/mol; activation energy 395 ± 3 kJ/mol